Isomers by computed energy, kcal/mol (gas phase, no zero-point energy; best shapes found)

| isomer | energy |
|---|---|
| OC(O)=NBr | 0.0 |
| O=C(Br)NO | 16.6 ± 0.4 |
| O/N=C(\O)Br | 25.7 ± 0.4 |

---

| isomer | energy |
|---|---|
| CC1=NC(CF)C=C1 | 0.0 |
| CC1=NC=CC(F)C1 | 0.5 ± 0.6 |
| CC1=NCC(F)C=C1 | 2.2 ± 0.6 |
| CC1=NCC=CC1F | 3.9 ± 0.6 |
| CC1=NC[C@H]2[C@@H](F)[C@@H]12 | 13.3 ± 0.6 |
| CC1=C[C@H](F)[C@@H]2CN12 | 21.8 ± 0.6 |

---

| isomer | energy |
|---|---|
| N=C(Cl)CC=C=S | 0.0 |
| C#CS/N=C(/C)Cl | 22.7 ± 0.5 |
| C#CSNC(=C)Cl | 33.7 ± 0.5 |

---

| isomer | energy |
|---|---|
| C=CC1(C)[NH2+][BH-]1CC | 0.0 |
| CCB/C(C)=C/CN | 6.9 ± 0.6 |
| CC/[BH-]=C(/C)CC=[NH2+] | 56.2 ± 2.1 |
| CCB/C(C)=[C-]/C[NH3+] | 76.4 ± 0.6 |

---

| isomer | energy |
|---|---|
| C=C(F)/C=C/P(C)C | 0.0 |
| C=C(F)/C=C\P(C)C | 2.9 ± 0.6 |
| CP(C)C1C=C(F)C1 | 11.2 ± 0.6 |
| CP(C)C1(F)C=CC1 | 12.9 ± 0.6 |

---

| isomer | energy |
|---|---|
| S[C@]12CC[C@H](C1)NCO2 | 0.0 |
| CCC1CC(=S)OCN1 | 0.9 ± 0.6 |
| CC1CCC(=S)OCN1 | 1.0 ± 0.7 |
| C=N[C@@H]1CC[C@@](O)(S)C1 | 5.9 ± 0.6 |
| OCNC1CCC(=S)C1 | 5.9 ± 0.6 |
| OCNC1CC=C(S)C1 | 8.3 ± 0.7 |
| OCNC1C=C(S)CC1 | 8.6 ± 0.7 |
| S[C@@]12[CH-][C@@H](CC1)[NH2+]CO2 | 72.1 ± 0.6 |